Computed reactions and their energies (gas phase, electronic energies; reactants and products apart; closed-shell steps only)

**C[C@H]1CCS[C@@](C)(Cl)C1=N**
→ C=C1SCCC(C)C1=N.Cl: ΔE = 69 ± 3 kJ/mol
→ C/C(Cl)=C(\N)C(C)CC=S: ΔE = 87 ± 3 kJ/mol
→ C=C(Cl)C(=N)C(C)CCS: ΔE = 84 ± 3 kJ/mol
→ C=C[C@H](C)C(=N)[C@@](C)(S)Cl: ΔE = 94 ± 3 kJ/mol
→ C[C@@H](Cl)SCC[C@H](C)C#N: ΔE = 7 ± 3 kJ/mol
→ CCCCSC(C)(Cl)C#N: ΔE = 41 ± 3 kJ/mol

---

**C=C(S)ONC.N[C@H]1C[C@]1(S)Cl**
→ CNO[C@@](C)(S)S[C@]1(Cl)C[C@@H]1N: ΔE = -106 ± 4 kJ/mol

---

**C=C1COCC(PC)O1**
→ C/P=C/COCC(C)=O: ΔE = -10 ± 3 kJ/mol
→ C=C(O)COC/C=P/C: ΔE = 30 ± 3 kJ/mol
→ CP/C=C/OCC(C)=O: ΔE = -36 ± 3 kJ/mol
→ CPCC1=[O+][CH-]COC1: ΔE = 187 ± 3 kJ/mol

---

**C[BH2-]/[O+]=C(/C)OC(=O)CC1CC1**
→ C=C(OBC)OC(O)CC1CC1: ΔE = -54 ± 4 kJ/mol
→ C[BH2-]/[O+]=C(/C)O/C(O)=C/C1CC1: ΔE = 74 ± 4 kJ/mol
→ C1=CC1.C=C(O)O/C(C)=[O+]\[BH2-]C: ΔE = 291 ± 4 kJ/mol

---

**CBCCNC**
→ C/[BH-]=C/C[NH2+]C: ΔE = 128 ± 2 kJ/mol
→ B=CCNC.C: ΔE = 189 ± 2 kJ/mol
→ B=C.CCNC: ΔE = 200 ± 2 kJ/mol

---

**C/C(O)=C1/CC(N(C)N)=CN1**
→ C/C(O)=C1/C/C(=[N+](/C)N)C[N-]1: ΔE = 168 ± 9 kJ/mol
→ C=C=C1CC(N(C)N)=CN1.O: ΔE = 127 ± 3 kJ/mol